Computed reactions, easiest found (gas phase, electronic energies; relative to separate molecules; ±0.8 kcal/mol)

reactant: CC(=O)O.COC(=O)/C=C/CCl
product: COC(=O)C(CCCl)OC(C)=O
barrier: 39.8 kcal/mol
reaction energy: -13.8 kcal/mol

reactant: CC(=O)O.COC(=O)/C=C/CCl
product: COC(=O)CC(CCl)OC(C)=O
barrier: 53.5 kcal/mol
reaction energy: -15.9 kcal/mol

reactant: CC(=O)O.COC(=O)/C=C/CCl
product: CO/C(O)=C/C(CCl)CC(=O)O
barrier: 55.7 kcal/mol
reaction energy: -1.1 kcal/mol